Calculated relative energies of isomers, kcal/mol (electronic energies, gas phase; best shapes found; from a machine-learned potential, ±0.6 kcal/mol)

isomer,energy
COC(=O)C/C=N/O,0.0
COC(=O)/C=C/NO,7.6
COC(=O)C/C=[NH+]/[O-],11.6
COC(=O)CCN=O,13.8

isomer,energy
BN1[C@@H](C)[C@H]1C(=O)CC,0.0
B/C(NC=C)=C(/O)CC,17.4
B/C(NC=C)=C(\O)CC,20.6
B[C@]1(C(=O)CC)N[C@H]1C,22.5
BC(/[NH+]=C\C)=C(\[O-])CC,23.0
B[C@]1(/C(O)=C/C)N[C@H]1C,33.7

isomer,energy
C[C@H]1C[C@H]([C@@H](C)O)CN1,0.0
C/C=N/C[C@H](C)[C@@H](C)O,5.1
C=N[C@@H](C)CC[C@@H](C)O,12.9

isomer,energy
C[C@H]1OCO[C@@H](C(N)=O)S1,0.0
CC(OC=O)S/C=C(\N)O,4.4
C[C@H]1OCO[C@@H](C(=N)O)S1,12.3
C=CSC(OCO)C(N)=O,14.1
CC1OCO/C(=C(\N)O)S1,19.8
CC1OCO/C(=C(/[NH3+])[O-])S1,46.6

isomer,energy
OC1=CCN=C1O,0.0
OC1=NC=CC1O,10.8
OC1=C(O)N=CC1,11.3
[O-]C1=C(O)CC=[NH+]1,29.3

isomer,energy
CO/C(C)=C\CC(C)BN,0.0
BNC(C)C/C=C(/C)OC,12.1
BN[C@]1(C)C[C@@H]1[C@H](C)OC,20.5
CO/C(C)=C\CC1(C)[BH2-][NH2+]1,33.3
[BH3-]/[NH+]=C(/C)C/C=C(/C)OC,35.3

isomer,energy
NC[NH2+]C1=NCB(O)O1,0.0
NC[NH+]=C=NCB(O)O,2.3
[NH3+]CN=C=NCB(O)O,6.1

isomer,energy
C/C=C/C=C(\Br)OC,0.0
C=CC/C=C(\Br)OC,6.8
CO/C(Br)=C/C1CC1,12.7

isomer,energy
BOC(C)(C)C(=C)P,0.0
CC(=P)C1(C)C[BH2-][OH+]1,28.0
C=C(P)C1(C)C[BH2-][OH+]1,30.4

isomer,energy
N#C/N=C(/O)CC1CC1,0.0
C=CCC/C(C#N)=N\O,32.1
N#C/C(CC1CC1)=N/O,37.5